Computed reactions, easiest found (gas phase, electronic energies; reactants and products apart; closed-shell steps only; from a machine-learned potential)

reaction, barrier, reaction energy (kcal/mol)
C#CC(C#N)(C(=C)C)C(C)=O -> C#C/C(C#N)=C(/C)O.C=C=C | 62 ± 1 | 32 ± 1
N=C1C=NCC1.NCC1C=NC1 -> NC[C@H]1CN[C@@H]1NC1=CCN=C1 | 29 ± 1 | -20 ± 1
C=NC(=C)C(C)OCC -> CCOC(C)C1=NCC1 | 39 ± 1 | 1 ± 1
C=NC(=C)C(C)OCC -> C=N[C@]1(C)CCO[C@H]1C | 68 ± 2 | -16 ± 1
C=NC(=C)C(C)OCC -> C=CC(=C)N=C.CCO | 72 ± 1 | 16 ± 1
C=NC(=C)C(C)OCC -> C=N/C(=C/CC)C(C)O | 108 ± 1 | -8 ± 1